Loss of fluoromethane: 4 computed examples (gas phase, no zero-point energy; products apart; closed-shell steps only)

(barrier, reaction energy; kcal/mol)
CO[C@]1(F)CN(C)C[C@@H]1C → CC1CN(C)CC1=O.CF: 79 ± 1, 9 ± 1
C[C@H](O)[C@@](C)(S)CF → CC(=S)C(C)O.CF: 84 ± 1, 20 ± 1
FCN1CCCC1 → C1=NCCC1.CF: 85 ± 2, 14 ± 1
CCC(C)(CF)SCN → C/C=C(/C)SCN.CF: 90 ± 2, 22 ± 1